Calculated reactions (gas phase, electronic energies; products apart)

C[S:1][C@@H:2]1[C@H:3]([OH:4])[N:5]1O → C[SH:1].O/[N:5]=[CH:2]/[CH:3]=[O:4] (loss of methanethiol): broken S1–C2, C3–N5, O4–H6; formed S1–H6; activation energy 158 ± 2 kJ/mol, ΔE -28 ± 2 kJ/mol

C[S:1][C@H:2]1N(O)[C@H:3]1[OH:4] → C[SH+:1][CH-:2]N(O)[CH:3]=[O:4] (rearrangement): broken C2–C3, O4–H5; formed S1–H5; activation energy 186 ± 2 kJ/mol, ΔE +95 ± 2 kJ/mol

CS[C@@H]1[C@H:1](O)[N:2]1[OH:3] → CSC([CH2:1]O)[N:2]=[O:3] (rearrangement): broken C1–N2, O3–H4; formed C1–H4; activation energy 226 ± 9 kJ/mol, ΔE -14 ± 2 kJ/mol

CS[C@@H:1]1[C@H](O)[N:2]1[OH:3] → CS[C:1]1=[N:2]C1O.[OH2:3] (loss of water): broken C1–H4, N2–O3; formed O3–H4; activation energy 267 ± 2 kJ/mol, ΔE -86 ± 2 kJ/mol

CS[C@@H]1[C@H:1](O)[N:2]1[OH:3] → CSC1[C:1](O)=[N:2]1.[OH2:3] (loss of water): broken C1–H4, N2–O3; formed O3–H4; activation energy 294 ± 2 kJ/mol, ΔE -62 ± 2 kJ/mol